Easiest reactions found, calculated (electronic energies, gas phase; products apart)

C=C1OCCOC1(C)P
→ C[C@@]12OCCO[C@]1(C)P2: Ea = 50.9 ± 0.6 kcal/mol, reaction energy 0.1 ± 0.6 kcal/mol
→ C=C(OCCO)C(C)=P: Ea = 51.4 ± 0.6 kcal/mol, reaction energy 2.2 ± 0.7 kcal/mol
→ C=COC(C)(P)C(C)=O: Ea = 61.8 ± 0.6 kcal/mol, reaction energy -4.8 ± 0.6 kcal/mol
→ C/C(P)=C(\C)OCC=O: Ea = 61.9 ± 0.6 kcal/mol, reaction energy 0.4 ± 0.6 kcal/mol
→ C/C(P)=C(/C)OCC=O: Ea = 63.0 ± 0.6 kcal/mol, reaction energy -0.2 ± 0.7 kcal/mol
→ C=C(P)C(=C)OCCO: Ea = 67.2 ± 0.6 kcal/mol, reaction energy 7.9 ± 0.6 kcal/mol
→ C#CC(C)(P)OCCO: Ea = 82.3 ± 0.6 kcal/mol, reaction energy 27.3 ± 0.6 kcal/mol

CCC(C)(C)N(C)C#CNS
→ C=C(C)CC.CN=C=CNS: Ea = 47.9 ± 0.8 kcal/mol, reaction energy 6.6 ± 0.8 kcal/mol
→ CC[C@@]1(C)C[C@@H](NS)[C]N1C: Ea = 49.6 ± 0.8 kcal/mol, reaction energy -13.8 ± 0.8 kcal/mol
→ CCC(C)(C)N(C)[C]/C=N\S: Ea = 61.2 ± 0.8 kcal/mol, reaction energy -2.5 ± 0.8 kcal/mol  ([1,2] hydrogen shift)
→ CC[C@@]1(C)C[C@@H]([C]NS)N1C: Ea = 62.3 ± 2.2 kcal/mol, reaction energy 12.7 ± 0.8 kcal/mol
→ C=C(C)CC.CNC#CNS: Ea = 72.4 ± 0.8 kcal/mol, reaction energy 19.9 ± 0.8 kcal/mol